Calculated barriers (electronic energies, gas phase; closed-shell steps only)

CC[C@@](Br)(CC(C)=O)[C@H](C)N
- CC[C@@]1(CC(C)=O)[NH2+][C@H]1C.[Br-]: activation energy 1.43 ± 0.03 eV  (loss of bromide)
- Br.CC/C(CC(C)=O)=C(\C)N: activation energy 1.94 ± 0.03 eV  (loss of hydrogen bromide)
- Br.C/C=C(\CC(C)=O)C(C)N: activation energy 2.05 ± 0.03 eV  (loss of hydrogen bromide)

OCC#CBr
- O/C=C\[C]Br: activation energy 2.68 ± 0.02 eV  ([1,2] hydrogen shift)
- C=C=C(O)Br: activation energy 2.91 ± 0.02 eV  ([1,3] shift of a group)
- C#CBr.C=O: activation energy 3.49 ± 0.02 eV  (loss of formaldehyde)
- Br/C=C1\CO1: activation energy 3.54 ± 0.02 eV
- OC1=C(Br)C1: activation energy 3.70 ± 0.09 eV
- O=CC#CBr.[H][H]: activation energy 4.22 ± 0.02 eV  (loss of hydrogen)

CC(C)(C)CC#CCO
- C=C(C)C.C=C=CCO: activation energy 2.72 ± 0.02 eV
- C=C=C=CC(C)(C)C.O: activation energy 3.21 ± 0.02 eV  (loss of water)
- C=C=C(O)CC(C)(C)C: activation energy 3.38 ± 0.02 eV  ([1,3] shift of a group)
- CC(C)(C)C/C=C1\CO1: activation energy 3.41 ± 0.02 eV
- C#CCC(C)(C)C.C=O: activation energy 3.81 ± 0.02 eV  (loss of formaldehyde)
- CC(C)(C)CC1=C(O)C1: activation energy 3.81 ± 0.09 eV
- CCC(C)(C)C#CCO: activation energy 5.17 ± 0.02 eV

CC1(O)ON=NC(C=O)=C1N
- CC1(O)ON=N/C(=C/O)C1=N: activation energy 0.46 ± 0.03 eV  ([1,5] hydrogen shift)
- C/C(O)=C(N)\C(C=O)=N/N=O: activation energy 1.78 ± 0.03 eV  (ring opening)

CBC(=S)/C=C\O
- CB/C(S)=C/C=O: activation energy 0.39 ± 0.02 eV  ([1,5] hydrogen shift)
- C[B-]1=C(/C=C\O)[SH+]1: activation energy 2.35 ± 0.09 eV
- CB1C(=S)CC1O: activation energy 3.08 ± 0.02 eV

FC1(C(=S)Br)CCCN1
- F[C@@]1(Br)S[C@@]12CCCN2: activation energy 1.05 ± 0.03 eV
- F[C@@]12CCCN[C@]1(Br)S2: activation energy 2.27 ± 0.03 eV
- C=CCC(N)(F)C(=S)Br: activation energy 3.65 ± 0.03 eV
- F.S=C(Br)C1=CCCN1: activation energy 3.66 ± 0.03 eV  (loss of hydrogen fluoride)

CC#Cc1ccc(Cl)cc1
- C=C=C=C1C=CC(Cl)=CC1: activation energy 3.67 ± 0.03 eV  ([1,5] hydrogen shift)

S=C(Cl)C(Cl)N1CCS1
- S=C(Cl)/C(Cl)=N/CCS: activation energy 1.88 ± 0.09 eV

CC#CC#N
- [C-]#[N+]C#CC: activation energy 2.89 ± 0.02 eV  ([1,2] shift of a group)
- N#CC1=CC1: activation energy 3.30 ± 0.02 eV

CCC#CCc1ccco1
- CCC1=CC=C2OC=CC12: activation energy 3.03 ± 0.02 eV
- CCC#C[C@@H]1[C@H]2C=CO[C@@H]12: activation energy 3.21 ± 0.09 eV
- C=C=CC(=O)CC#CCC: activation energy 3.92 ± 0.02 eV

CC(=C=O)N(N)S
- C/C(=N\S)C(N)=O: activation energy 1.04 ± 0.02 eV  ([1,3] shift of a group)
- CC(=C=O)N([NH3+])[S-]: activation energy 1.49 ± 0.02 eV  ([1,3] hydrogen shift)
- CC1C(=O)SN1N: activation energy 1.78 ± 0.02 eV
- CC1C(=O)NN1S: activation energy 2.74 ± 0.03 eV

CS(=O)CC#CO
- C=C=C(O)OSC: activation energy 0.85 ± 0.02 eV  ([2,3] sigmatropic shift)
- C=C=C=O.CSO: activation energy 0.88 ± 0.02 eV
- C=C=CO.C=S=O: activation energy 1.73 ± 0.02 eV
- C[S+](O)[CH-]C#CO: activation energy 2.06 ± 0.02 eV  ([1,3] hydrogen shift)
- [CH2-][S+](O)CC#CO: activation energy 2.24 ± 0.02 eV  ([1,3] hydrogen shift)